Ring opening: 6 computed examples (gas phase, no zero-point energy; closed-shell steps only; from a machine-learned potential)

(barrier, reaction energy; kcal/mol)
S=C1N=C=CO1 | [O-]C=C=NC#[S+] | 12.2 ± 2.0 | -10.0 ± 2.1
O=C1CC=C2CB12 | [CH2-]C1=CCC(=O)[B+]1 | 20.4 ± 2.1 | 10.6 ± 2.1
COC1=C(OC)OC1 | C=C(OC)C(=O)OC | 22.2 ± 0.3 | -50.8 ± 0.3
CN1[C@H]2C(=O)S[C@H]21 | C[n+]1csc([O-])c1 | 34.8 ± 0.6 | -25.6 ± 0.5
CC(C)C1(N)NO1 | CC(C)C(=[NH2+])O[NH-] | 41.9 ± 0.5 | 18.9 ± 0.5
CP[C@H]1[C@H](P)N1C#N | CP/C=[N+](/C#N)[CH-]P | 49.9 ± 0.7 | 26.4 ± 0.6